Loss of formaldehyde, calculated barrier and reaction energy (electronic energies, gas phase; products apart, ions in contact; closed-shell steps only; from a machine-learned potential)

(barrier, reaction energy; kcal/mol)
CON(/N=C\S)ON → C=O.NO/N=N/CS: 27.7 ± 0.7, -19.6 ± 0.6
C=C/C=[NH+]/COC → C=CC[NH+]=C.C=O: 38.8 ± 0.5, 13.6 ± 0.5
CC(C)C(O)(CBr)N(C)CO → C=O.CNC(O)(CBr)C(C)C: 45.5 ± 0.8, 15.7 ± 0.8
CNC(C#CF)(CO)N=O → C=O.CNC(=C=CF)N=O: 45.8 ± 0.7, -0.3 ± 0.7
C=COCN(CC)CO → C=COCNCC.C=O: 46.3 ± 0.6, 20.3 ± 0.6
OCOCCF → C=O.OCCF: 48.2 ± 0.4, 15.9 ± 0.4
C=CC(CO)OCC → C/C=C/OCC.C=O: 49.2 ± 0.3, 17.6 ± 0.3
C[C@@H](F)OC(=N)[C@H](C)OCO → C=O.C[C@@H](F)OC(=N)[C@H](C)O: 50.4 ± 0.8, 16.9 ± 0.8
OCC1(O)C=CCC1 → C=O.OC1=CCCC1: 50.6 ± 0.3, 18.6 ± 0.3
OCS[C@H]1[C@H]2CNC[C@@H]1C2 → C=O.S[C@H]1[C@H]2CNC[C@@H]1C2: 52.5 ± 0.7, 19.4 ± 0.7
COC(C)(O)C(=O)NN → C/C(O)=C(/O)NN.C=O: 73.9 ± 0.7, 43.9 ± 0.6
COC1=C(C#N)CCCN1 → C=O.N#CC1=CNCCC1: 89.9 ± 2.1, 15.1 ± 0.7
C[O+]=C1C=CC(=C=NC(C)=O)C=C1 → C=O.CC(=O)[N+]#Cc1ccccc1: 92.2 ± 0.9, 14.2 ± 0.9
C=CC(C)(CO)CCO → C=CC(C)CCO.C=O: 94.8 ± 0.4, 19.0 ± 0.4
C#CC(Cl)CCO → C#CC(C)Cl.C=O: 97.1 ± 0.5, 19.1 ± 0.5